Calculated reaction energies (electronic energies, gas phase; reactants and products apart; closed-shell steps only; from a machine-learned potential, ±0.6 kcal/mol)

**C#[N+][O-].CC(=O)/C=C/N**

| product | reaction energy (kcal/mol) | kind |
|---|---|---|
| CC(=O)/C=C/N/C=N\O | -31 | addition |
| CC1=CC(N)[N+]([O-])=CO1 | -20 | [4+2] cycloaddition |
| CC(=O)[C@H]1[C@H](N)[C@@H]1N=O | -6 | [2+1] cycloaddition |
| C=[N+]([O-])C(C=N)C(C)=O | -12 | addition |

**C#C[C@H]1C(=O)S[C@@H]1C**

| product | reaction energy (kcal/mol) | kind |
|---|---|---|
| C#C/C=C/C.O=C=S | -2 | retro-[2+2] cycloaddition |
| CC1C=C=CC(=O)S1 | 9 | [1,3] shift of a group |
| C=C=CC(=O)SC=C | 6 |  |

**CC#CCC(O)(C#N)c1ccc(C(F)(F)F)cc1**

| product | reaction energy (kcal/mol) | kind |
|---|---|---|
| CC1=C2C[C@](O)(C#N)C3=C[C@@H]1C(C(F)(F)F)=C[C@H]32 | 49 |  |
| CC#CCC(=O)C#N.FC(F)(F)c1ccccc1 | 18 |  |